Easiest reactions found, calculated (electronic energies, gas phase; products apart; from a machine-learned potential, ±0.6 kcal/mol)

reactant: O=C(Cl)N1NC1(O)Br
product: O=C(Br)N/N=C(\O)Cl
barrier: 12 kcal/mol
reaction energy: -29 kcal/mol

reactant: O=C(Cl)N1NC1(O)Br
product: [O-]/C(Cl)=N\[NH+]=C(/O)Br
barrier: 32 kcal/mol
reaction energy: -18 kcal/mol

reactant: O=C(Cl)N1NC1(O)Br
product: Br.O=C(Cl)N1NC1=O
barrier: 38 kcal/mol
reaction energy: +9 kcal/mol

reactant: O=C(Cl)N1NC1(O)Br
product: NN(C(=O)Cl)C(=O)Br
barrier: 43 kcal/mol
reaction energy: -29 kcal/mol